Calculated reactions (gas phase, no zero-point energy; relative to the pair in contact; ±2 kJ/mol)

C/C=C\C#[C:1]C.C[S-:2]>>C/C=C\[C-]=[C:1](\C)[S:2]C
formed C1–S2
Ea = 46 kJ/mol   energy change +34 kJ/mol


C=C/[CH:1]=[CH:2]\CC(C)=[O:3].[O+](=[CH2:4])[CH3:5]>>C=C[CH:1]1[CH2:2]C/C(C)=[O+:3]\[CH2:5]O[CH2:4]1
broken C5–H6; formed C1–C4, C2–H6, O3–C5
Ea = 54 kJ/mol   energy change -105 kJ/mol